Computed activation energies (electronic energies, gas phase; relative to separate molecules; closed-shell steps only; from a machine-learned potential)

Start: C#CC#C.CPCOC=S
  CPCOC1C=C=C=CS1   barrier 31.8 ± 0.7 kcal/mol
  C=C=C=CC(=S)OCPC   barrier 61.1 ± 0.7 kcal/mol

Start: O=C=C(N=S)C1=CCCC1
  O=C1C(N=S)=C2CCCC12   barrier 28.8 ± 2.1 kcal/mol

Start: NC1=NCC1F
  C=N/C(N)=C/F   barrier 33.0 ± 0.4 kcal/mol
  C=CF.N#CN   barrier 53.9 ± 2.0 kcal/mol
  N=C1NCC1F   barrier 62.0 ± 0.4 kcal/mol
  NC1=C(F)CN1   barrier 91.6 ± 0.4 kcal/mol
  N=C=NCCF   barrier 93.3 ± 0.5 kcal/mol

Start: C=C(C)/C=C/C#N.[CH2-][S+](C)C
  C/C(=C\[CH-]C#N)CC[S+](C)C   barrier 13.3 ± 0.8 kcal/mol

Start: C=C1CN/C1=C\O
  C=C1CNC1[C]O   barrier 66.5 ± 0.5 kcal/mol
  OC1CC2=C1NC2   barrier 67.6 ± 0.5 kcal/mol
  CC1=C(C=O)NC1   barrier 74.4 ± 0.6 kcal/mol

Start: S=C1NCCC2=C1OC2
  C=C1CCNC(=S)C1=O   barrier 26.4 ± 0.6 kcal/mol
  SC1=NCCC2=C1OC2   barrier 39.5 ± 0.6 kcal/mol
  SC1=C2OC=C2CCN1   barrier 59.9 ± 0.7 kcal/mol
  [S-]C1=C2OCC2CC=[NH+]1   barrier 60.1 ± 0.6 kcal/mol
  [S-]C1=C2OCC2=CC[NH2+]1   barrier 61.4 ± 0.7 kcal/mol
  SC1=C2OCC2=CCN1   barrier 71.4 ± 0.6 kcal/mol

Start: C=NCC(C)(C)OC
  C=C(C)OC.C=NC   barrier 60.4 ± 0.6 kcal/mol
  C=NC=C(C)C.CO   barrier 64.2 ± 0.6 kcal/mol
  C=NCC(=C)C.CO   barrier 68.0 ± 0.6 kcal/mol
  [CH]NCC(C)(C)OC   barrier 84.0 ± 0.6 kcal/mol
  C=NCC.CC(C)=O   barrier 85.6 ± 0.6 kcal/mol
  C=NCC(C)(C)[OH+][CH2-]   barrier 87.3 ± 0.6 kcal/mol
  C=NCC(C)C.C=O   barrier 89.1 ± 2.1 kcal/mol
  COC1(C)CCNC1   barrier 96.8 ± 0.6 kcal/mol

Start: CCCC#CC(=O)C(C)=O
  C=C(O)C(=O)C#CCCC   barrier 72.2 ± 0.4 kcal/mol